Lowest calculated barriers found (electronic energies, gas phase; reactants and products apart; closed-shell steps only; from a machine-learned potential)

COC(C)([SiH3])C(=O)Br

| product | barrier (kcal/mol) | reaction energy (kcal/mol) | kind |
|---|---|---|---|
| COC(C)([SiH3])Br.[C-]#[O+] | 39.0 ± 0.6 | 5.0 ± 0.6 | loss of carbon monoxide |
| COC(C)(C=O)[SiH2]Br | 49.7 ± 0.6 | -25.4 ± 0.6 |  |
| CO[SiH2]C(C)C(=O)Br | 57.9 ± 0.6 | -43.0 ± 0.6 |  |
| C/C([SiH3])=C(/O)Br.C=O | 58.9 ± 0.6 | 21.9 ± 0.6 | loss of formaldehyde |
| C=C([SiH3])C(=O)Br.CO | 67.1 ± 0.6 | 11.6 ± 0.6 | loss of methanol |

CN(N)C(O)SN

| product | barrier (kcal/mol) | reaction energy (kcal/mol) | kind |
|---|---|---|---|
| C=NC(O)SN.N | 75.4 ± 0.5 | -5.6 ± 0.5 | loss of ammonia |

C/C=C1/[C@@H](C)[C@@H]1S

| product | barrier (kcal/mol) | reaction energy (kcal/mol) | kind |
|---|---|---|---|
| C/C=C(\C=S)CC | 49.0 ± 0.6 | -21.2 ± 0.5 |  |

NC(=O)C1(O)OO1

| product | barrier (kcal/mol) | reaction energy (kcal/mol) | kind |
|---|---|---|---|
| NC(=O)/C(O)=[O+]\[O-] | 30.5 ± 0.5 | 19.4 ± 0.5 | ring opening |
| NC(=O)OC(=O)O | 31.4 ± 2.1 | -84.2 ± 0.5 |  |
| NC(=O)C(=O)OO | 41.9 ± 0.5 | -11.6 ± 0.5 |  |
| N=C(O)C1(O)OO1 | 52.4 ± 0.5 | 16.3 ± 0.5 | [1,3] hydrogen shift |

C=C1CCPO1.CCN1C=C(O)N1

| product | barrier (kcal/mol) | reaction energy (kcal/mol) | kind |
|---|---|---|---|
| CCN1C=C(OC2(C)CCPO2)N1 | 27.0 ± 0.9 | -22.3 ± 0.9 | addition |

C#CC1(C)C=CCNC1

| product | barrier (kcal/mol) | reaction energy (kcal/mol) | kind |
|---|---|---|---|
| CC1=C2C=CCN(C1)C2 | 71.1 ± 2.1 | 17.1 ± 0.6 |  |
| C=C1N2CC=CC1(C)C2 | 75.5 ± 0.6 | 1.0 ± 0.6 |  |
| C#CC(C)(C=N)CC=C | 81.4 ± 0.7 | 10.3 ± 0.6 |  |
| C#CC(C)/C=C\CN=C | 105.5 ± 0.7 | 20.1 ± 0.6 |  |
| C#CC(C)(C=C)CN=C | 110.5 ± 0.6 | 18.1 ± 0.6 |  |